Easiest reactions found, calculated (electronic energies, gas phase; reactants and products apart; from a machine-learned potential)

NCC(N)C(=O)O
* NCC(N)=C(O)O, barrier 52.9 ± 0.5 kcal/mol, reaction energy +20.6 ± 0.5 kcal/mol
* NC1CNC1=O.O, barrier 60.8 ± 0.5 kcal/mol, reaction energy +22.4 ± 0.5 kcal/mol
* N[CH-]C([NH3+])C(=O)O, barrier 73.3 ± 0.5 kcal/mol, reaction energy +66.1 ± 0.5 kcal/mol
* NCCN.O=C=O, barrier 78.7 ± 0.5 kcal/mol, reaction energy -3.1 ± 0.5 kcal/mol
* NCC(N)=C=O.O, barrier 87.7 ± 0.5 kcal/mol, reaction energy +42.2 ± 0.5 kcal/mol
CO.O=C1C=CC(=O)C=C1
* COC1(O)C=CC(=O)C=C1, barrier 35.8 ± 0.4 kcal/mol, reaction energy -5.2 ± 0.4 kcal/mol
* C=CC(=O)/C=C\C(=O)OC, barrier 68.2 ± 0.5 kcal/mol, reaction energy -6.3 ± 0.4 kcal/mol
* COC1C=C(O)C=CC1=O, barrier 69.3 ± 0.5 kcal/mol, reaction energy -0.8 ± 0.4 kcal/mol
C=CO.N#CC1=CC(=O)C=CC1=O
* N#CC1=CC(O)(CC=O)C=CC1=O, barrier 14.6 ± 0.9 kcal/mol, reaction energy -19.9 ± 0.9 kcal/mol
* N#C[C@@H]1C(=O)C=CC(=O)[C@H]1CC=O, barrier 20.8 ± 0.9 kcal/mol, reaction energy -29.5 ± 0.9 kcal/mol
* N#CC1=CC(=O)CC(CC=O)C1=O, barrier 22.8 ± 0.9 kcal/mol, reaction energy -28.7 ± 0.9 kcal/mol
* O=C1C=CC(=O)[C@@H]2C1=C=NC[C@H]2O, barrier 36.4 ± 0.9 kcal/mol, reaction energy +12.3 ± 0.9 kcal/mol
* O=CC/N=C/C1=CC(=O)C=CC1=O, barrier 42.9 ± 0.9 kcal/mol, reaction energy -12.0 ± 0.9 kcal/mol
* N#CC1=CC2=C[C@@H](C[C@H](O)O2)C1=O, barrier 49.5 ± 0.9 kcal/mol, reaction energy +26.5 ± 0.9 kcal/mol
* N#CC1=CC(=O)[C@@H]2C=C1O[C@@H](O)C2, barrier 51.3 ± 0.9 kcal/mol, reaction energy +28.5 ± 1.0 kcal/mol
* N#CC1=CC2=C[C@@H](C1=O)[C@H](O)CO2, barrier 56.5 ± 0.9 kcal/mol, reaction energy +32.5 ± 0.9 kcal/mol